Computed barriers and reaction energies (electronic energies, gas phase; relative to separate molecules; products apart, ions in contact; closed-shell steps only; machine-learned potential)

reactant: OC[C:1]#[N+][CH2:2][O:3][CH3:4]
product: OC[CH:1]=[N+]=[CH2:2].[O:3]=[CH2:4]
bonds: broken C2–O3, C4–H5; formed C1–H5
reaction energy: +32 ± 2 kJ/mol
barrier: 103 ± 2 kJ/mol

reactant: C[O:2]C[N+]#[C:1]CO
product: C[O+:2]1CN=[C:1]1CO
bonds: formed C1–O2
reaction energy: +104 ± 2 kJ/mol
barrier: 131 ± 2 kJ/mol

reactant: C(C[OH:2])#[N+:1][CH2:3][O:4][CH3:5]
product: C(C[OH+:2][CH3:5])#[N:1].[CH2:3]=[O:4]
bonds: broken N1–C3, O4–C5; formed O2–C5
reaction energy: +32 ± 2 kJ/mol
barrier: 145 ± 2 kJ/mol

reactant: COC[N+]#[C:1][CH2:2][OH:3]
product: COC[N+]#[CH:1].[CH2:2]=[O:3]
bonds: broken C1–C2, O3–H4; formed C1–H4
reaction energy: +53 ± 2 kJ/mol
barrier: 154 ± 2 kJ/mol

reactant: C[O:2]C[N+]#C[CH2:1]O
product: C[OH+:2]CN=C=[CH:1]O
bonds: broken C1–H3; formed H3–O2
reaction energy: +130 ± 2 kJ/mol
barrier: 166 ± 2 kJ/mol

reactant: C[O:3]C[N+]#[C:1][CH2:2]O
product: C[O+:3]1CN=[CH:1][CH:2]1O
bonds: broken C2–H4; formed C1–H4, C2–O3
reaction energy: -9 ± 2 kJ/mol
barrier: 200 ± 2 kJ/mol

reactant: CC(/C(F)=N\[SH:2])=[CH2:1]
product: CC(=C(F)N=[S:2])[CH3:1]
bonds: broken S2–H3; formed C1–H3
reaction energy: +52 ± 9 kJ/mol
barrier: 122 ± 2 kJ/mol

reactant: C=C(C)/C(F)=[N:1]\[SH:2]
product: C=C(C)/C(F)=[NH+:1]\[S-:2]
bonds: broken S2–H3; formed N1–H3
reaction energy: +30 ± 2 kJ/mol
barrier: 207 ± 2 kJ/mol

reactant: CC(/C(F)=[N:2]\S)=[CH2:1]
product: CC1=C(F)[N:2](S)[CH2:1]1
bonds: formed C1–N2
reaction energy: +95 ± 2 kJ/mol
barrier: 259 ± 2 kJ/mol

reactant: CNS/C=[CH:2]\C.N[NH:1]C1CS1
product: CN/[S+]=C/[CH2:2]C.N[N-:1]C1CS1
bonds: broken N1–H3; formed H3–C2
reaction energy: +163 ± 9 kJ/mol
barrier: 204 ± 9 kJ/mol

reactant: N[C@@]1(F)O[C@@H]1[OH:1].O=NC1[O:2][C:3]1=S
product: N[C@@]1(F)O[C@@H]1[O:1][C:3](=S)[C@H](N=O)[OH:2]
bonds: broken O1–H4, O2–C3; formed O1–C3, H4–O2
reaction energy: -147 ± 4 kJ/mol
barrier: 125 ± 4 kJ/mol

reactant: C[SiH2][C@H:1](C)[C@H:2]([NH2:3])[CH:4]=[O:5]
product: C[SiH2][C@H:1](C)[C@H:4]([CH:2]=[NH:3])[OH:5]
bonds: broken C1–C2, N3–H6; formed C1–C4, O5–H6
reaction energy: +7 ± 2 kJ/mol
barrier: 179 ± 2 kJ/mol

reactant: C[C@H]([C@H](N)[CH:2]=[O:3])[SiH2:1]C
product: C[C@@H]1[C@H](N)[CH2:2][O:3][Si@H:1]1C
bonds: broken Si1–H4; formed Si1–O3, C2–H4
reaction energy: -151 ± 2 kJ/mol
barrier: 184 ± 2 kJ/mol

reactant: C[SiH2][C@H:1](C)[C@@H:2](C=O)[NH2:3]
product: C[SiH2]/[C:1](C)=[CH:2]/C=O.[NH3:3]
bonds: broken C1–H4, C2–N3; formed N3–H4
reaction energy: +49 ± 2 kJ/mol
barrier: 262 ± 2 kJ/mol

reactant: C[SiH2][C@H:1](C)[C@@H:2](C=O)[NH2:3]
product: C[SiH2][CH2:1]C.O=C[CH:2]=[NH:3]
bonds: broken C1–C2, N3–H4; formed C1–H4
reaction energy: +83 ± 2 kJ/mol
barrier: 432 ± 2 kJ/mol

reactant: C1CP([SiH3:1])C1.C[S:2]/[N:3]=C\CF
product: C[SH:2].FC/C=[N:3]/[SiH2:1]P1CCC1
bonds: broken Si1–H4, S2–N3; formed Si1–N3, H4–S2
reaction energy: -99 ± 3 kJ/mol
barrier: 241 ± 9 kJ/mol

reactant: CS/N=[CH:3]\CF.[SiH3][P:1]1CC[CH2:2]1
product: CS/N=[C:3](\CF)[P:1]([SiH3])CC[CH3:2]
bonds: broken P1–C2, C3–H4; formed P1–C3, C2–H4
reaction energy: -106 ± 3 kJ/mol
barrier: 323 ± 3 kJ/mol